Isomers by computed energy, kcal/mol (gas phase, electronic energies; best shapes found; from a machine-learned potential, ±0.7 kcal/mol)

isomer,energy
CC(=O)C/C=C\C(=O)CS,0.0
C=C/C=C(/CS)OC(C)=O,1.0
CC(=O)/C=C\C=C(/O)CS,3.6
C/C(O)=C/C=C\C(=O)CS,4.6
C=C(O)C/C=C\C(=O)CS,12.5
C[C@@H]1C=C[C@@H]2O[C@]2(CS)O1,20.6
CC(=O)/C=C\[C@@H]1O[C@H]1CS,23.4
CC(=O)CC=C=C(O)CS,25.3

isomer,energy
C[C@@]12CC[C@@H](C[C@@H]1F)O2,0.0
C[C@@]1(O)CCC=C[C@@H]1F,3.0
C[C@]12CCC[C@H](O1)[C@@H]2F,18.2

isomer,energy
C=CC(=O)Cc1ccccc1,0.0
C[C@@H]1C(=O)[C@@H]1c1ccccc1,22.2
C=C1C=CC=CC1CC=C=O,35.0
O=C1CC2=C[C@@H]3C=C[C@H]2C[C@H]13,57.6

isomer,energy
CCC(=O)/C=C/C#N,0.0
C/C=C(O)/C=C/C#N,5.8
C[C@@H]1C(=O)[C@H]1CC#N,25.4
CCC(O)=C=CC#N,25.9
C[C@@H]1C(=O)[C@@H]1C=C=N,51.2

isomer,energy
O=C(/C=C/Cl)COC(F)(F)F,0.0
OC(/C=C/Cl)=C/OC(F)(F)F,10.1
OC(=C=CCl)COC(F)(F)F,25.8
FC(F)(F)OCC1=CC(Cl)O1,26.2

isomer,energy
CC#CCC(O)(C#N)C1CC1,0.0
C#C/C(C)=N\C=C(/O)C1CC1,11.4
C=C=C(C)N=C=C(O)C1CC1,37.0